Addition, calculated barrier (gas phase, electronic energies; relative to separate molecules; closed-shell steps only; from a machine-learned potential)

barrier in kcal/mol
- C=C=CNCN.O=CSN=C=S → C#CC(NCN)OCSN=C=S: 39.2 ± 0.9
- C/C(=C/Br)NO.N/C(S)=C1/CO1 → C[C@H](NO)[C@@H](Br)[C@]1(C(N)=S)CO1: 22.4 ± 0.9
- C=P.COCc1ccccc1 → C=PC1CC=CC=C1COC: 44.5 ± 0.8
- C#[N+][O-].COCc1ccco1 → COCc1occc1/C=N\O: 22.9 ± 0.8
- COCc1cccs1.CS → COCC1=CC(SC)CS1: 45.3 ± 0.8
- NN1C=CC1Br.[SiH3]/C=C/CS → [SiH3]C[C@H](CS)NN1C=C[C@H]1Br: 45.8 ± 0.8
- Br.COCc1ccco1 → COCC1(Br)CC=CO1: 26.7 ± 0.6
- C=CC(=C)C.COCC(C)C → C=CC(C)(C)C(C)(C)COC: 87.7 ± 0.5
- C#N.COCN → COCNC=N: 53.7 ± 0.4
- C=CC(=C)C.COC → C=C(C)CCCOC: 66.3 ± 2.0
- COCC(=O)O.Oc1ccccc1 → COCC(=O)OC1C=CC=C(O)C1: 50.0 ± 0.6
- BO.COCc1cccs1 → BOC1(COC)CC=CS1: 56.6 ± 0.7
- C=P.COCCC(C)=O → C=PC(C)(O)CCOC: 41.5 ± 0.6
- C=CO.COCc1ccco1 → COCC1=CCC(CC=O)O1: 35.0 ± 0.4
- C=CC(=C)C.COCS → C/C=C(/C)CCOCS: 52.0 ± 2.1